Easiest calculated reactions found for C=C(C)COC(C)=O, by partner (gas phase, electronic energies; reactants and products apart; from a machine-learned potential)

| partner | products | barrier (kcal/mol) | reaction energy (kcal/mol) |
|---|---|---|---|
| water | C=C(C)CO.CC(=O)O | 44.5 ± 0.4 | 2.9 ± 0.4 |
| hydrogen bromide | C=C(C)COC(C)(O)Br | 16.5 ± 0.6 | 3.4 ± 0.7 |
| dimethylamine | CC(=O)OCC(C)CN(C)C | 47.3 ± 0.8 | -19.4 ± 0.8 |
| hydrogen fluoride | C=C(C)COC(C)(O)F | 31.4 ± 0.6 | 1.8 ± 0.6 |
| hydrogen cyanide | CC(=O)O/C=C(\C)CC=N | 35.2 ± 0.7 | -10.2 ± 0.7 |
| ethanol | CCOC(C)(C)COC(C)=O | 49.2 ± 0.4 | -18.0 ± 0.4 |